Computed reactions, easiest found (electronic energies, gas phase; reactants and products apart; machine-learned potential, ±0.7 kcal/mol)

# C/C=C(\C)O.CC(=O)SO
  CC(O)=S=O.CCC(C)=O   ΔE 6 kcal/mol, barrier 16 kcal/mol
  CC(=O)[C@@H](C)[C@](C)(O)SO   ΔE -16 kcal/mol, barrier 17 kcal/mol  (addition)
  C=C(OC(C)(O)CC)SO   ΔE 1 kcal/mol, barrier 38 kcal/mol  (addition)
  C=C(O[C@@H](C)[C@H](C)O)SO   ΔE 9 kcal/mol, barrier 53 kcal/mol  (addition)
  CC(=O)C/C=C(\C)O.OS   ΔE 12 kcal/mol, barrier 72 kcal/mol